Loss of hydrogen: 10 computed examples (electronic energies, gas phase; products apart; closed-shell steps only; ±0.5 kcal/mol)

(barrier, reaction energy; kcal/mol)
CC(N=N)C(C)(C)C>>CC(=[N+]=[N-])C(C)(C)C.[H][H]  54  30
CC[C@H](O)[Si@H](C)F>>CC[C@@H]1O[Si@@]1(C)F.[H][H]  56  17
CC(N)/C(Br)=C\N>>C/C(N)=C(/Br)C=N.[H][H]  59  24
C/C(F)=C(\N)CCl>>C=C(F)C(=N)CCl.[H][H]  70  33
O[C@H]1NNC[C@H]1F>>O=C1NNCC1F.[H][H]  82  13
[SiH3]CCCCl>>ClCC1C[SiH2]1.[H][H]  95  44
OCCCCCl>>O/C=C\CCCl.[H][H]  111  32
FC(F)(F)CCCCl>>FC(F)(F)C/C=C\Cl.[H][H]  117  38
ClCCCCl>>Cl/C=C\CCl.[H][H]  117  39
CCC(Cl)B(O)O>>OB1OCCC1Cl.[H][H]  121  35